Loss of methanol: 6 computed examples (gas phase, no zero-point energy; products apart; closed-shell steps only; ±0.8 kcal/mol)

(reaction energy, barrier; kcal/mol)
- C=CNC(=O)NCOC → C=CNC(=O)N=C.CO: 22, 52
- COC(=O)NC(=O)NOC(F)(F)F → CO.O=C=NC(=O)NOC(F)(F)F: 26, 54
- COCNC(=O)NS(C)(=O)=O → C=NC(=O)NS(C)(=O)=O.CO: 28, 55
- COCNC(=O)N[Si](C)(C)C → C=NC(=O)N[Si](C)(C)C.CO: 24, 55
- COC(=O)NC(=O)NC(F)(F)F → CO.O=C=NC(=O)NC(F)(F)F: 33, 61
- CC[C@](C=O)(CBr)[C@@H](C)OC → C=CC(C=O)(CC)CBr.CO: 19, 70